Computed reactant, transition state and product (electronic energies, gas phase; from a machine-learned potential, ±0.7 kcal/mol)

CCCCOC(=O)OC → C=CCC.COC(=O)O

21
reactant, positions in Å
C -2.049 -1.735 -1.721
C -1.291 -1.494 -0.424
C 0.201 -1.306 -0.660
C 0.989 -1.116 0.616
O 0.547 0.048 1.342
C 1.075 1.197 0.932
O 1.890 1.340 0.057
O 0.548 2.178 1.665
C 1.052 3.476 1.342
H -1.683 -2.630 -2.224
H -3.115 -1.865 -1.542
H -1.924 -0.896 -2.406
H -1.441 -2.341 0.253
H -1.690 -0.617 0.086
H 0.378 -0.455 -1.321
H 0.607 -2.186 -1.167
H 2.053 -1.022 0.417
H 0.815 -1.937 1.307
H 2.126 3.515 1.501
H 0.833 3.722 0.307
H 0.542 4.156 2.014

21
transition state, 51.5 kcal/mol above the reactant
C -1.454 -1.157 -1.945
C -1.199 -1.609 -0.514
C 0.278 -1.578 -0.167
C 0.689 -1.672 1.163
O 1.141 0.133 1.910
C 0.977 1.075 1.104
O 0.860 0.962 -0.153
O 0.915 2.297 1.646
C 0.754 3.380 0.726
H -0.943 -1.810 -2.652
H -2.516 -1.175 -2.183
H -1.085 -0.142 -2.102
H -1.602 -2.615 -0.374
H -1.736 -0.958 0.179
H 0.623 -0.330 -0.279
H 0.956 -2.020 -0.895
H 1.688 -1.994 1.409
H -0.031 -1.725 1.967
H 1.597 3.430 0.042
H -0.165 3.270 0.157
H 0.713 4.271 1.343

21
product, 13.7 kcal/mol relative to the reactant
C -1.370 -0.981 -1.790
C -1.214 -1.977 -0.643
C 0.221 -2.230 -0.297
C 0.740 -2.129 0.929
O 1.136 0.772 2.530
C 0.943 1.461 1.569
O 0.757 1.004 0.320
O 0.890 2.789 1.641
C 0.647 3.531 0.440
H -0.839 -1.329 -2.677
H -2.417 -0.855 -2.056
H -0.968 -0.005 -1.521
H -1.677 -2.924 -0.929
H -1.743 -1.623 0.244
H 0.805 0.034 0.369
H 0.868 -2.517 -1.121
H 1.784 -2.333 1.119
H 0.134 -1.842 1.780
H 1.416 3.329 -0.300
H -0.329 3.286 0.030
H 0.678 4.570 0.742

Bond lengths, start to saddle to product (Å; atoms in order): C3-H15 1.09, 1.30, 2.43; C4-O5 1.44, 2.01, 3.34; O7-H15 2.72, 1.32, 0.97


C=NOC/C(C)=C(\N)SC → C=C(C)C(=N)SC.C=NO

22
reactant, positions in Å
C -0.121 1.754 3.868
N 0.591 1.646 2.819
O 0.059 0.684 1.959
C 0.926 0.567 0.812
C 0.317 -0.420 -0.133
C 0.959 -1.768 -0.246
C -0.792 -0.042 -0.799
N -1.409 1.191 -0.566
S -1.577 -1.014 -2.051
C -0.269 -1.098 -3.293
H -1.010 1.152 4.031
H 0.204 2.480 4.597
H 1.908 0.239 1.151
H 1.015 1.553 0.353
H 1.158 -2.170 0.748
H 1.918 -1.717 -0.768
H 0.316 -2.471 -0.772
H -2.285 1.301 -1.048
H -1.459 1.448 0.408
H 0.041 -0.098 -3.581
H -0.697 -1.609 -4.153
H 0.583 -1.664 -2.927

22
transition state, 33.8 kcal/mol above the reactant
C -0.256 2.431 3.619
N -0.043 2.040 2.420
O -0.308 0.717 2.209
C 1.080 0.293 0.587
C 0.485 -0.619 -0.247
C 0.907 -2.063 -0.310
C -0.757 -0.179 -0.791
N -1.422 0.720 -0.103
S -1.518 -0.830 -2.228
C -0.108 -0.927 -3.350
H -0.617 1.752 4.386
H -0.064 3.472 3.838
H 1.931 0.005 1.190
H 0.920 1.353 0.463
H 0.661 -2.568 0.624
H 1.980 -2.160 -0.470
H 0.390 -2.599 -1.104
H -2.257 1.126 -0.492
H -1.084 0.834 0.937
H 0.266 0.068 -3.566
H -0.489 -1.381 -4.263
H 0.683 -1.547 -2.941

22
product, 1.7 kcal/mol relative to the reactant
C 0.071 2.734 3.501
N -0.276 2.136 2.431
O -1.115 1.071 2.694
C 1.241 0.159 0.147
C 0.420 -0.799 -0.288
C 0.781 -2.254 -0.341
C -0.952 -0.425 -0.710
N -1.761 0.116 0.116
S -1.456 -0.818 -2.363
C 0.078 -0.595 -3.290
H -0.278 2.412 4.477
H 0.731 3.579 3.394
H 2.245 -0.082 0.471
H 0.917 1.188 0.219
H 0.182 -2.811 0.381
H 1.832 -2.395 -0.101
H 0.578 -2.688 -1.319
H -2.646 0.360 -0.325
H -1.321 0.712 1.807
H 0.442 0.423 -3.186
H -0.179 -0.783 -4.329
H 0.843 -1.300 -2.976

Changing bonds at start, saddle and product (Å; atoms numbered as listed): O3-C4 1.44, 2.18, 3.59; N8-H19 1.01, 1.10, 1.85; O3-H19 2.30, 1.49, 0.98


C/C(=C/N)OC(O)C(C)C → CC(=O)CN.CC(C)C=O

25
reactant, positions in Å
C 1.543 0.077 2.152
C 1.452 -0.646 0.853
C 1.955 -1.859 0.605
N 1.809 -2.538 -0.613
O 0.850 0.059 -0.183
C -0.558 -0.113 -0.241
O -0.894 -1.300 -0.903
C -1.154 1.049 -1.008
C -0.819 2.367 -0.326
C -2.661 0.874 -1.144
H 0.552 0.346 2.525
H 2.107 1.002 2.031
H 2.034 -0.537 2.904
H 2.456 -2.402 1.393
H 2.590 -3.136 -0.832
H 1.610 -1.908 -1.378
H -0.944 -0.133 0.788
H -0.466 -2.037 -0.452
H -0.695 1.025 -1.999
H 0.257 2.514 -0.250
H -1.242 2.395 0.682
H -1.245 3.200 -0.885
H -2.909 -0.054 -1.654
H -3.131 0.857 -0.159
H -3.088 1.706 -1.701

25
transition state, 37.5 kcal/mol above the reactant
C 1.501 -0.548 2.541
C 1.496 -0.532 1.040
C 1.650 -1.719 0.314
N 1.767 -1.739 -1.101
O 1.053 0.505 0.441
C -0.853 0.080 0.234
O -0.887 -1.191 0.220
C -1.122 0.869 -1.017
C -0.881 2.354 -0.792
C -2.570 0.601 -1.434
H 0.500 -0.322 2.913
H 2.166 0.239 2.891
H 1.829 -1.502 2.947
H 2.022 -2.599 0.823
H 2.652 -2.129 -1.389
H 1.678 -0.800 -1.465
H -1.087 0.589 1.175
H 0.248 -1.648 0.462
H -0.456 0.488 -1.792
H 0.154 2.547 -0.520
H -1.520 2.723 0.013
H -1.124 2.920 -1.690
H -2.731 -0.459 -1.620
H -3.261 0.923 -0.653
H -2.807 1.158 -2.339

25
product, -1.1 kcal/mol relative to the reactant
C 1.667 -0.839 2.590
C 1.781 -0.708 1.097
C 1.811 -2.006 0.311
N 1.602 -1.884 -1.114
O 1.846 0.370 0.545
C -1.486 0.208 0.277
O -1.131 -0.932 0.469
C -1.365 0.949 -1.023
C -0.612 2.257 -0.798
C -2.771 1.206 -1.564
H 0.635 -1.105 2.825
H 1.918 0.100 3.073
H 2.303 -1.641 2.964
H 2.784 -2.467 0.510
H 2.160 -1.115 -1.464
H 0.637 -1.615 -1.264
H -1.956 0.786 1.097
H 1.064 -2.679 0.733
H -0.812 0.310 -1.713
H 0.392 2.072 -0.421
H -1.142 2.889 -0.083
H -0.539 2.806 -1.736
H -3.305 0.276 -1.753
H -3.354 1.797 -0.856
H -2.714 1.767 -2.496

Bond lengths, start to saddle to product (Å; atoms in order): O5-C6 1.42, 1.96, 3.35; O7-H18 0.96, 1.25, 2.82; C3-H18 2.65, 1.41, 1.09